Isomers, calculated energies in kcal/mol (electronic energies, gas phase; best shapes found; ±0.5 kcal/mol)

isomer,energy
CC(=O)NC(Cl)Cl,0.0
C/C(O)=N\C(Cl)Cl,12.3
CC(=N)OC(Cl)Cl,16.9
C=C(O)NC(Cl)Cl,23.5

---

isomer,energy
C=C(CO)/N=C1\CPCCO1,0.0
C=C(CO)NC12CP1CCO2,8.0
C=C(CO)NC1C=PCCO1,8.7
C=C(CO)/N=C1\CP1CCO,26.6

---

isomer,energy
C/C=C1\CC1=N,0.0
CC1=[NH+][C-]2CC12,35.5
CC1NC2=C1C2,56.3

---

isomer,energy
C=C(C(C)=O)C1CN=CN1,0.0
CC(=O)C1(C=N)CC=NC1,1.0
CC(=O)[C@]12C=N[C@H](C1)NC2,1.0
C=NC1CC(C(C)=O)=CN1,3.6
C=NC1C/C(=C(\C)O)C=N1,13.7
C=N[C@H]1C[C@]1(C=N)C(C)=O,24.5

---

isomer,energy
CC(=O)C(Cl)Cl,0.0
OCC=C(Cl)Cl,16.6
ClC(Cl)C1CO1,26.4
[CH2-]/[O+]=C\C(Cl)Cl,70.5
OC[C-]1[Cl+]C1Cl,88.9

---

isomer,energy
O=C1CN=CN1,0.0
Oc1cnc[nH]1,9.2
OC1=NC=NC1,11.2
[O-]c1c[nH]c[nH+]1,16.4
N/C=N\C=C=O,34.9
C=N/C=N\C=O,35.1
N=C/N=C\C=O,38.6

---

isomer,energy
CNP1CCC(C)=C1C,0.0
C/C=C(\C)CC/P=N/C,26.9
CC/C(C)=C(C)\P=N/C,27.2

---

isomer,energy
C/C=C/CCC(=O)F,0.0
CC[C@H]1C[C@@H]1C(=O)F,3.9
CC[C@H]1C[C@H]1C(=O)F,4.8
CCC1CC=C(F)O1,15.8

---

isomer,energy
NC1C=CCOC1,0.0
C=CCC(N)C=O,1.3
C=C(N)/C=C\CO,4.7
C1C[C@H]2N[C@H]2CO1,11.0
C=CCOCC=N,18.9

---

isomer,energy
CC(=N)CCC(=O)CC=O,0.0
C=C(N)CCC(=O)CC=O,4.9
N=C1CCC(CC=O)OC1,5.6
C=C(N)CCC(=O)/C=C/O,7.4
C=C(N)CC/C(O)=C/C=O,9.9